Computed reactions, easiest found (gas phase, no zero-point energy; reactants and products apart; from a machine-learned potential)

reaction, barrier, reaction energy (kJ/mol)
N=C(N)C(O)Br.O/N=C1\CC1S>>N.N=C(S[C@@H]1C/C1=N\O)[C@H](O)Br  146 ± 4  1 ± 4
C[C@@H](P)[C@@H]1O[C@H](S)P1>>C[C@@H](P)[C@H](O)PC=S  162 ± 2  -11 ± 2
C[C@@H](P)[C@@H]1O[C@H](S)P1>>C[C@@H](P)[C@@H](P)OC=S  211 ± 9  -22 ± 2
C[C@@H](P)[C@@H]1O[C@H](S)P1>>C[C@@H](P)[C@H](O)/P=C/S  241 ± 2  -21 ± 2
C=C=C1CCC1(CC)OC>>C=CC1=C(CC)CC1.C=O  197 ± 2  -7 ± 2
C=C=C1CCC1(CC)OC>>C=C=C1CC/C1=C/C.CO  299 ± 2  73 ± 2
C=C=C1CCC1(CC)OC>>C=C=C1CC=C1CC.CO  300 ± 2  83 ± 2
C=C=C1CCC1(CC)OC>>C=CC1=CCC1(CC)OC  374 ± 2  -53 ± 2